Calculated reactions (electronic energies, gas phase; relative to separate molecules; closed-shell steps only; machine-learned potential)

product, barrier (kJ/mol)

CSCNC(N)=O
CSCNC(=N)O	198 ± 2
CSC/N=C(\N)O	202 ± 2
CSCN=C=O.N	213 ± 2
CSCN.N=C=O	231 ± 2
C=NC(N)=O.CS	237 ± 2
CSCOC(=N)N	288 ± 2
NC1(O)CSCN1	292 ± 2
C=C=NCNCF
C=NCF.CC#N	122 ± 2
N#CCCNCF	182 ± 2
C=C=NCN=C.F	208 ± 2
O=CCOC#CCS
C=COC(=C=O)CS	141 ± 2
C=C=O.O=C=CCS	203 ± 2
C=C=C(S)OCC=O	214 ± 3
O=C=C(CS)C1CO1	214 ± 2
C=C=C1OCC(S)O1	269 ± 2
O=C/C(CS)=C1\CO1	278 ± 2
O/C=C/OC#CCS	293 ± 2
N#CO.NC(=S)C(=O)F
N=C=O.NC(=S)C(=O)F	102 ± 3
N=C(O)SC(=N)C(=O)F	137 ± 3
NCCC(=O)SOS(=O)O
NC/C=C(\O)SOS(=O)O	307 ± 3
C=NC1=C(Br)C1.F[C@H]1C[C@H]1[SiH3]
F[C@H]1C[C@H]1[SiH2]C/N=C1/C[C@H]1Br	138 ± 3
CN([SiH2][C@@H]1C[C@@H]1F)C1=C(Br)C1	149 ± 3
F[C@@]1(C/N=C2/C[C@H]2Br)C[C@H]1[SiH3]	217 ± 3
C/N=C1/C[C@]1(Br)[C@@]1([SiH3])C[C@@H]1F	230 ± 9
F[C@H]1CCN=C2C[C@]2(Br)[C@H]1[SiH3]	241 ± 9
C/N=C1/C[C@]1(Br)[C@H]1[C@H](F)[C@@H]1[SiH3]	242 ± 3
C/N=C1/C[C@]1(Br)[C@]1(F)C[C@H]1[SiH3]	244 ± 4
ClC1CC23C[BH-]2C3=[S+]1
C=C1CC(Cl)[S+]2[BH-]=C12	110 ± 2
B=C1SC(Cl)CC1=C	110 ± 2
C1=CC23C[BH-]2C3=[S+]1.Cl	172 ± 2
ClC1C[BH-]2CC2=C=[S+]1	273 ± 2
S=C1BC/C1=C/CCl	339 ± 2
C[C@]1(O)CS[C@@H]1O
CC(O)(C=O)CS	191 ± 2
CC1(C(O)O)CS1	246 ± 2
C/C(O)=C/O.C=S	248 ± 9
CSC(O)C(C)=O	338 ± 2
CC(=O)CSCO	346 ± 2